Isomers, calculated energies in kJ/mol (gas phase, no zero-point energy; best shapes found; machine-learned potential)

C=C[SiH2]CC  0
C=[Si](C)CC  27 ± 2
CC[SiH]1CC1  33 ± 2
C/C=[SiH]\CC  78 ± 2

---

C=Cn1cccc1  0
C=CC1C=CC=N1  58 ± 2
C1=C[C@H]2C[C@H]3[C@@H]1N23  167 ± 2
C=C1C2C=CCN12  176 ± 2

---

OC1C=CC=N1  0
On1cccc1  95 ± 2
[O-][N+]1=CC=CC1  136 ± 2

---

C=C(/C=C/C(C)Br)OC  0
C/C=C/C=C(\CBr)OC  7 ± 3
COC1=C[C@@H]([C@@H](C)Br)C1  35 ± 3

---

C=C(C=O)C1=CCC1  0
C=C1C[C@@H]2C[C@]12C=O  35 ± 1
O=CC1=C2CCC2C1  123 ± 1
O/C=C1/CC2CC=C12  188 ± 1

---

C#CC(O)C(=C=NC=C)SC  0
C=CN=C=C(SC)C1OC1=C  4 ± 3
CSC1=C=NC(C)C=C=C1O  5 ± 3

---

C=C1C[C@@H](CC)[C@H](C)O1  0
CC[C@@H]1CC=CO[C@H]1C  2 ± 2
C#CC[C@@H](CC)[C@H](C)O  122 ± 2

---

OC(O)Cc1ccncc1  0
O[C@@H]1CC2=CC=NC[C@@H]2O1  107 ± 3
O[C@@H]1C[C@@]2(C=CN=CC2)O1  169 ± 3

---

[SiH3]n1cccc1  0
[SiH3]C1C=CC=N1  98 ± 2
C1=CC2[SiH2]N2C1  167 ± 2
[SiH2-][N+]1=CCC=C1  205 ± 2

---

COCC(O)(O)C(=O)OC  0
COC(=O)C(O)(CO)OC  1 ± 2
COC1OCOCC1(O)O  37 ± 2
COC[C@@]1(O)O[C@]1(O)OC  119 ± 2